Easiest reactions found, calculated (gas phase, electronic energies; products apart; machine-learned potential)

CC=C(CCl)CCl

| product | barrier (kcal/mol) | reaction energy (kcal/mol) | kind |
|---|---|---|---|
| C=CC(=C)CCl.Cl | 49.0 ± 0.5 | +17.4 ± 0.5 | loss of hydrogen chloride |
| C=C(CCl)C(C)Cl | 50.4 ± 0.5 | -0.5 ± 0.5 | [1,3] shift of a group |
| C=C/C(=C\Cl)CCl.[H][H] | 74.3 ± 0.5 | +35.7 ± 0.5 | loss of hydrogen |

CC1=C[C@@H]2C[C@@H]2O1

| product | barrier (kcal/mol) | reaction energy (kcal/mol) | kind |
|---|---|---|---|
| C=C/C=C\C(C)=O | 42.5 ± 0.3 | -11.2 ± 0.3 |  |
| CC1C=CC=CO1 | 45.5 ± 0.3 | -10.3 ± 0.3 |  |
| C=C1C=CCCO1 | 78.9 ± 2.0 | -10.3 ± 0.3 |  |
| CC(=O)CC1C=C1 | 85.2 ± 0.3 | +25.5 ± 0.3 |  |
| C=C1C=CC(C)O1 | 86.0 ± 2.0 | -12.6 ± 0.3 |  |

COC1C=CC1=C=O

| product | barrier (kcal/mol) | reaction energy (kcal/mol) | kind |
|---|---|---|---|
| CO/C=C/C=C=C=O | 22.6 ± 0.4 | -6.1 ± 0.4 | ring opening |
| C=O.O=C=C1C=CC1 | 54.5 ± 0.4 | +11.1 ± 0.3 | loss of formaldehyde |
| O=C[C@@]12C=C[C@@H]1OC2 | 65.3 ± 2.0 | -0.1 ± 0.3 |  |
| COC1=CC=C1C=O | 67.8 ± 0.3 | +17.6 ± 0.3 | [1,5] hydrogen shift |
| COC1=C[C@@H]2C(=O)[C@H]12 | 72.0 ± 0.5 | +14.5 ± 0.4 |  |